Lowest calculated barriers found (electronic energies, gas phase; from a machine-learned potential)

product, reaction energy, barrier (eV)

# CO/C(=C\O)C(=N)NS
COC(=C\O)/C(N)=N\S	0.00 ± 0.03	2.07 ± 0.03  ([1,3] hydrogen shift)
CO/C(C=O)=C(/N)[NH2+][S-]	0.49 ± 0.03	3.09 ± 0.03
CO/C(C=O)=C(/N)NS	-0.34 ± 0.03	3.90 ± 0.09  ([1,5] hydrogen shift)